Loss of ethylene: 12 computed examples (gas phase, no zero-point energy; products apart; closed-shell steps only; ±0.6 kcal/mol)

(barrier, reaction energy; kcal/mol)
CCN/C(SC)=C(\N)S>>C=C.CSC(=N)C(N)S  54  +18
CCOC(=O)C(C)=C=C=O>>C=C.CC(=C=C=O)C(=O)O  52  +19
CCOC1(C#CCl)CCCO1>>C=C.OC1(C#CCl)CCCO1  71  +18
C=CN(C#CNC)CC>>C=C.C=CNC#CNC  81  +22
BC#CCCC>>BC=C=C.C=C  63  +32
C#CC(C#CC)CC>>C#CC=C=CC.C=C  58  +26
CCS/C=C(/C)C=O>>C=C.CC(C=O)C=S  51  +32
CC[C@]1(C=O)C[C@H](C)C=C1Cl>>C=C.CC1C=C(Cl)/C(=C/O)C1  59  +31
C=C1CCSC1CC>>C=C.CC1=CSCC1  59  +23
CCN=C=N[C]C1=CC1>>C=C.N#CN[C]C1=CC1  43  +10
CCNCC(=O)CS>>C=C.NCC(=O)CS  76  +21
C/C=C(\O)C(C)(CC)N=O>>C/C=C(O)/C(C)=N\O.C=C  43  +8